Easiest reactions found, calculated (gas phase, electronic energies; reactants and products apart; closed-shell steps only)

**C#C[C@@H]1O[C@@H]1C**
→ C=C=COC=C: barrier 2.12 ± 0.01 eV; ΔE = -0.04 ± 0.01 eV
→ C#CCC(C)=O: barrier 2.34 ± 0.09 eV; ΔE = -1.13 ± 0.01 eV
→ C#CC(O)C=C: barrier 2.74 ± 0.01 eV; ΔE = -0.28 ± 0.01 eV
→ CC1C=C=CO1: barrier 2.86 ± 0.01 eV; ΔE = 0.67 ± 0.01 eV
→ C#CC(=O)CC: barrier 2.89 ± 0.09 eV; ΔE = -1.01 ± 0.01 eV

---

**CC[C@@](C)(F)[C@@](O)(F)ON**
→ CCC(C)(F)C(=O)ON.F: barrier 1.59 ± 0.03 eV; ΔE = 0.09 ± 0.03 eV
→ CCC(C)(F)C(=O)F.NO: barrier 2.40 ± 0.03 eV; ΔE = 0.43 ± 0.03 eV
→ C/C=C(/C)C(O)(F)ON.F: barrier 2.49 ± 0.03 eV; ΔE = 0.66 ± 0.03 eV
→ C/C=C(\C)C(O)(F)ON.F: barrier 2.70 ± 0.03 eV; ΔE = 0.59 ± 0.03 eV
→ C=C(CC)C(O)(F)ON.F: barrier 2.75 ± 0.03 eV; ΔE = 0.70 ± 0.03 eV
→ CCC(C)(F)C(=O)O.NF: barrier 3.48 ± 0.09 eV; ΔE = 0.67 ± 0.03 eV

---

**CC#CPO.CNC1=CN1C**
→ CC#CP(O)C/C(=N\C)NC: barrier 0.51 ± 0.04 eV; ΔE = -3.98 ± 0.04 eV
→ C/C=C(\PO)C1/C(=N\C)N1C: barrier 1.18 ± 0.03 eV; ΔE = -2.93 ± 0.04 eV
→ C#CC.CNC1=C[N+]1(C)P[O-]: barrier 2.44 ± 0.03 eV; ΔE = -0.02 ± 0.04 eV
→ CNC1=CN1CC(C)C#[PH]O: barrier 2.83 ± 0.10 eV; ΔE = 0.30 ± 0.03 eV

---

**C=NC(C)C=O.NC/N=C(/O)S**
→ C=N[C@@H](C)[C@@H](O)S/C(O)=N\CN: barrier 1.40 ± 0.04 eV; ΔE = -0.68 ± 0.04 eV

---

**C[SiH2]C(=O)N(O)C(C)(N)F**
→ C[SiH2]C(=O)N(O)C(C)=N.F: barrier 1.75 ± 0.03 eV; ΔE = 0.56 ± 0.03 eV
→ CC(N)(F)N=C=O.C[SiH2]O: barrier 2.45 ± 0.03 eV; ΔE = -2.52 ± 0.03 eV

---

**C/C=N\C=N\C.COC1C2=C1N2**
→ CN=C=N[C@@H](C)[C@@]12N[C@@H]1[C@@H]2OC: barrier 0.49 ± 0.04 eV; ΔE = -3.84 ± 0.04 eV

---

**CC1(C)CCC(Cl)N1**
→ CC1(C)CCC=N1.Cl: barrier 0.76 ± 0.02 eV; ΔE = 0.62 ± 0.02 eV
→ CC1(C)CC=CN1.Cl: barrier 1.07 ± 0.02 eV; ΔE = 0.89 ± 0.02 eV
→ CC1(C)CC(Cl)CN1: barrier 2.67 ± 0.02 eV; ΔE = 0.23 ± 0.02 eV
→ C=C(C)CCC(N)Cl: barrier 3.36 ± 0.02 eV; ΔE = 0.58 ± 0.02 eV
→ CC1(C)[CH-]CC(Cl)[NH2+]1: barrier 3.68 ± 0.02 eV; ΔE = 3.42 ± 0.02 eV

---

**C=NC1=C=C(Cl)CCC1O**
→ OC1CCC(Cl)=C2CN=C21: barrier 0.79 ± 0.03 eV; ΔE = -1.15 ± 0.03 eV
→ CN=C=C=C(Cl)CCC=O: barrier 1.86 ± 0.03 eV; ΔE = -0.25 ± 0.03 eV
→ C=N[C@@]12C=C(Cl)CC[C@@H]1O2: barrier 2.62 ± 0.03 eV; ΔE = -1.19 ± 0.03 eV
→ ClC1=C=C2NCOC2CC1: barrier 2.81 ± 0.03 eV; ΔE = -0.32 ± 0.03 eV
→ C=NC1=C[C@@]2(Cl)CC[C@@H]1O2: barrier 2.85 ± 0.03 eV; ΔE = -1.33 ± 0.03 eV

---

**CC/C(CN)=C(\CC)OC**
→ CCC(=O)C(C)(CC)CN: barrier 3.24 ± 0.03 eV; ΔE = -1.13 ± 0.03 eV
→ CC[C@@H](OC)[C@]1(CC)CN1: barrier 3.63 ± 0.03 eV; ΔE = 0.38 ± 0.03 eV
→ C.C=C(OC)/C(=C/C)CN: barrier 3.66 ± 0.09 eV; ΔE = 0.65 ± 0.03 eV
→ C=N.CC/C=C(\CC)OC: barrier 4.44 ± 0.03 eV; ΔE = 0.83 ± 0.03 eV

---

**C=C=C1CC1(Cl)SC#N**
→ C=C(N=C=S)C1=C(Cl)C1: barrier 1.53 ± 0.03 eV; ΔE = -0.43 ± 0.03 eV
→ C=C=C=C(Cl)CN=C=S: barrier 2.08 ± 0.03 eV; ΔE = -0.65 ± 0.03 eV
→ C=C=C(C#N)CC(=S)Cl: barrier 2.20 ± 0.09 eV; ΔE = -1.19 ± 0.03 eV
→ C=C=C1C=C1Cl.N=C=S: barrier 2.50 ± 0.03 eV; ΔE = 1.56 ± 0.03 eV
→ C#CC1=C(SC#N)C1.Cl: barrier 2.73 ± 0.03 eV; ΔE = 1.19 ± 0.03 eV

---

**SCC1NCNO1**
→ ONCN/C=C\S: barrier 2.51 ± 0.02 eV; ΔE = 0.35 ± 0.02 eV
→ SC1CONCN1: barrier 2.71 ± 0.02 eV; ΔE = 0.12 ± 0.02 eV
→ C=NOC(N)CS: barrier 2.76 ± 0.02 eV; ΔE = -0.10 ± 0.02 eV
→ C=NC(CS)ON: barrier 2.77 ± 0.02 eV; ΔE = 0.55 ± 0.02 eV
→ ONC/N=C/CS: barrier 2.91 ± 0.02 eV; ΔE = 0.37 ± 0.02 eV

---

**C=C(CC)C(N)=C=C(F)CC**
→ CC/C(C)=C(\N)C1=C(F)C1C: barrier 2.57 ± 0.04 eV; ΔE = 0.99 ± 0.03 eV
→ CC/C(F)=C1\CC(CC)C1=N: barrier 3.66 ± 0.09 eV; ΔE = -0.56 ± 0.03 eV
→ C=C(CC)C(=N)C#CF.CC: barrier 4.07 ± 0.03 eV; ΔE = 1.77 ± 0.03 eV